Isomers, calculated energies in eV (gas phase, no zero-point energy; best shapes found; ±0.03 eV)

isomer,energy
O[C@H]1[C@@H](F)[C@H](O)C[C@H]1O,0.00
O=C[C@@H](O)[C@@H](F)CCO,0.25
O=CC(F)C(CO)CO,0.53
OC[C@@H]1[C@@H](O)[C@@H](O)[C@H]1F,0.70
O=C[C@@H](F)[C@@H]([CH-][OH2+])CO,3.69

isomer,energy
C/C=C(\CCl)C(C)=C=C=CCl,0.00
C/C=C(C#CCl)\C(=C\Cl)CC,0.07
C/C=C(/CCl)C(C)=C=C=CCl,0.09
CC/C(=C/Cl)C(C)=C=C=CCl,0.17
CC1=C2/C(=C\Cl)CCC12CCl,0.34
CCC1(CCl)C(C)=C1C#CCl,1.16